Isomers by computed energy, kcal/mol (electronic energies, gas phase; best shapes found; ±0.6 kcal/mol)

C#CC(N)C#CCBr  0.0
C=C1NC1C#CCBr  1.9
C=C1C(=C=CBr)C1N  7.4